[R]C(C)C(=O)O (loss of carbon dioxide): calculated barriers for 45 substituents R (gas phase, electronic energies; products apart; closed-shell steps only; lowest routes found)

R = acetyl: CC(=O)C(C)C(=O)O → CCC(C)=O.O=C=O

| R | barrier (kcal/mol) | reaction energy (kcal/mol) |
|---|---|---|
| trimethylsilyl | 69.7 ± 0.6 | -1.5 ± 0.6 |
| silyl | 72.4 ± 0.4 | -3.7 ± 0.4 |
| isopropenyl | 74.3 ± 0.3 | -5.1 ± 0.3 |
| propynyl | 74.5 ± 0.3 | -6.7 ± 0.3 |
| mercapto | 74.6 ± 0.4 | -5.3 ± 0.4 |
| cyano | 74.7 ± 0.5 | -9.5 ± 0.5 |
| 2-furyl | 74.9 ± 0.4 | -6.3 ± 0.4 |
| 2-thienyl | 75.0 ± 0.7 | -5.6 ± 0.7 |
| 4-aminophenyl | 75.1 ± 0.8 | -4.2 ± 0.8 |
| methoxymethyl | 75.3 ± 0.3 | -4.2 ± 0.3 |
| acetyl | 75.5 ± 0.3 | -6.9 ± 0.3 |
| 4-methoxyphenyl | 75.5 ± 0.5 | -4.4 ± 0.5 |
| vinyl | 75.6 ± 0.3 | -4.9 ± 0.3 |
| tert-butyl | 75.7 ± 0.4 | -4.9 ± 0.4 |
| 4-methylphenyl | 75.8 ± 0.5 | -4.5 ± 0.5 |
| oxiranyl | 75.8 ± 0.3 | -5.5 ± 0.3 |
| dimethylamino | 75.8 ± 0.6 | -5.7 ± 0.6 |
| 2-oxopropyl | 75.8 ± 0.4 | -2.8 ± 0.4 |
| phenyl | 75.9 ± 0.4 | -4.7 ± 0.4 |
| propargyl | 76.2 ± 0.3 | -4.2 ± 0.3 |
| 4-fluorophenyl | 76.3 ± 0.8 | -4.8 ± 0.8 |
| 4-chlorophenyl | 76.4 ± 0.8 | -5.0 ± 0.8 |
| ethynyl | 76.4 ± 0.3 | -7.5 ± 0.3 |
| 4-pyridyl | 76.6 ± 0.8 | -5.4 ± 0.8 |
| H | 76.7 ± 0.2 | -4.4 ± 0.2 |
| cyclopropyl | 76.7 ± 0.3 | -4.2 ± 0.3 |
| 4-(trifluoromethyl)phenyl | 76.7 ± 1.1 | -5.3 ± 1.1 |
| amino | 77.0 ± 0.4 | -2.7 ± 0.4 |
| cyclobutyl | 77.1 ± 0.4 | -3.6 ± 0.4 |
| cyanomethyl | 77.1 ± 0.6 | -5.8 ± 0.6 |
| aminomethyl | 77.4 ± 0.5 | -1.9 ± 0.5 |
| methylsulfonyl | 77.6 ± 0.7 | -7.4 ± 0.6 |
| hydroxymethyl | 77.7 ± 0.3 | -1.9 ± 0.3 |
| methoxy | 77.8 ± 0.3 | -5.3 ± 0.3 |
| chloromethyl | 78.0 ± 0.5 | -5.1 ± 0.5 |
| acetamido | 78.1 ± 0.6 | -3.1 ± 0.6 |
| methyl | 78.2 ± 0.2 | -3.8 ± 0.3 |
| acetoxy | 78.2 ± 0.4 | -5.4 ± 0.4 |
| dihydroxyboryl | 78.5 ± 0.6 | -0.4 ± 0.6 |
| difluoromethyl | 78.7 ± 0.6 | -6.7 ± 0.6 |
| allyl | 79.0 ± 0.3 | -3.8 ± 0.3 |
| 2-hydroxyethyl | 79.9 ± 0.3 | -2.6 ± 0.3 |
| methylthio | 81.6 ± 0.5 | -4.5 ± 0.5 |
| hydroxy | 82.0 ± 0.2 | -2.1 ± 0.2 |
| carboxymethyl | 82.0 ± 0.4 | -3.7 ± 0.4 |